Computed activation energies (gas phase, electronic energies; relative to the pair in contact; machine-learned potential, ±0.6 kcal/mol)

Reactions of N#CCCBr.O=[N+]=O
  N#[O+].[O-][N+]#CCCBr   activation energy 41.2 kcal/mol  (substitution at oxygen)
  O=[N+](O)N=C=CCBr   activation energy 53.8 kcal/mol  (addition)